Partners for COCc1ccco1: lowest calculated barriers found (gas phase, electronic energies; relative to separate molecules; from a machine-learned potential, ±0.6 kcal/mol)

- borane → B[C@@H]1C=CO[C@H]1COC (barrier 2.2 kcal/mol, reaction energy -13.1 kcal/mol)
- 1,3-butadiene → C=C[C@@H]1C[C@@H]2C=C[C@@]1(COC)O2 (barrier 24.3 kcal/mol, reaction energy -10.6 kcal/mol)
- dimethylborane → COC[C@@H]1C=C[C@@H](B(C)C)O1 (barrier 27.9 kcal/mol, reaction energy -11.8 kcal/mol)
- formonitrile oxide → COCc1occc1/C=N\O (barrier 22.9 kcal/mol, reaction energy -37.2 kcal/mol)
- 2-methoxybutadiene → COCC1=C[C@@H]2CC=C(OC)C[C@@H]2O1 (barrier 31.3 kcal/mol, reaction energy -25.5 kcal/mol)
- hydrogen bromide → COCC1(Br)C=CCO1 (barrier 24.0 kcal/mol, reaction energy -3.1 kcal/mol)